Computed reactions, easiest found (electronic energies, gas phase; relative to separate molecules; products apart, ions in contact; closed-shell steps only)

Reactant: CN1CC(F)N1.OC1CC1=S
Product: CN1CC(F)=N1.O[C@@H]1C[C@H]1S
Reaction energy: -14.6 ± 0.8 kcal/mol
Barrier: 26.9 ± 2.1 kcal/mol


Reactant: CP(ON)C(F)CN=S
Product: CP1ONSNCC1F
Reaction energy: -28.7 ± 2.1 kcal/mol
Barrier: 25.6 ± 2.1 kcal/mol

Reactant: CP(ON)C(F)CN=S
Product: CP(ON)C(F)/C=N\S
Reaction energy: -18.7 ± 2.1 kcal/mol
Barrier: 51.2 ± 2.1 kcal/mol

Reactant: CP(ON)C(F)CN=S
Product: C=PC(F)CN=S.NO
Reaction energy: 36.5 ± 2.1 kcal/mol
Barrier: 61.8 ± 2.1 kcal/mol


Reactant: CC[N+](C)(C)CCF
Product: C=CF.CC[NH+](C)C
Reaction energy: 10.0 ± 0.6 kcal/mol
Barrier: 80.4 ± 0.7 kcal/mol

Reactant: CC[N+](C)(C)CCF
Product: CCN(C)CC[F+]C
Reaction energy: 67.9 ± 0.6 kcal/mol
Barrier: 82.3 ± 0.6 kcal/mol

Reactant: CC[N+](C)(C)CCF
Product: CC=[N+](C)C.CCF
Reaction energy: 0.6 ± 0.6 kcal/mol
Barrier: 93.1 ± 0.6 kcal/mol


Reactant: Cc1cc(Cl)sn1.O=Nc1cnsc1
Product: C=C1C=C(Cl)[S+]=N1.O[N-]c1cnsc1
Reaction energy: 34.8 ± 2.3 kcal/mol
Barrier: 40.4 ± 2.2 kcal/mol

Reactant: Cc1cc(Cl)sn1.O=Nc1cnsc1
Product: CC1=C[C@@]2(Cl)SN1[C@]1(N=O)C=NS[C@H]21
Reaction energy: 29.3 ± 1.0 kcal/mol
Barrier: 47.4 ± 1.0 kcal/mol

Reactant: Cc1cc(Cl)sn1.O=Nc1cnsc1
Product: O=N[C@@H]1C=NS[C@H]1Cc1cc(Cl)sn1
Reaction energy: -0.5 ± 1.0 kcal/mol
Barrier: 89.1 ± 1.0 kcal/mol